Computed reactant, transition state and product (electronic energies, gas phase; machine-learned potential, ±0.7 kcal/mol)

C=C(Cl)[C@@](P)(CCl)[C@@H](C)N → C=C(P)C(=C)Cl.CC=[NH2+].[Cl-]

Start (Å)
C 2.24 -1.11 -0.22
C 1.29 -0.42 -0.84
Cl 1.77 0.48 -2.25
C -0.16 -0.32 -0.35
P -1.43 0.31 -1.58
C -0.71 -1.73 -0.06
Cl -0.22 -2.47 1.50
C -0.21 0.59 0.92
C 0.19 2.02 0.60
N -1.48 0.60 1.62
H 3.25 -1.12 -0.60
H 2.02 -1.67 0.68
H -1.15 -0.62 -2.60
H -0.69 1.34 -2.18
H -0.41 -2.43 -0.83
H -1.80 -1.70 -0.01
H 0.53 0.17 1.61
H 1.14 2.07 0.08
H -0.57 2.51 -0.02
H 0.25 2.59 1.53
H -2.24 0.90 1.02
H -1.71 -0.31 1.99

Saddle point (Å), 36.0 kcal/mol above the start
C 2.20 -1.11 -0.24
C 1.25 -0.54 -1.01
Cl 1.76 0.43 -2.37
C -0.19 -0.64 -0.76
P -1.50 0.25 -1.64
C -0.63 -1.88 -0.25
Cl -0.61 -2.21 1.98
C -0.24 0.74 1.09
C 0.21 2.05 0.55
N -1.41 0.64 1.67
H 3.25 -1.01 -0.49
H 1.91 -1.69 0.62
H -1.29 -0.21 -2.96
H -0.86 1.48 -1.89
H 0.02 -2.74 -0.34
H -1.69 -2.10 -0.27
H 0.50 0.01 1.40
H 0.98 1.94 -0.20
H -0.62 2.63 0.14
H 0.63 2.62 1.39
H -2.14 1.29 1.46
H -1.62 -0.26 2.09

Product (Å), 15.1 kcal/mol from the start
C 1.73 -1.21 -0.33
C 0.89 -0.82 -1.29
Cl 1.52 0.00 -2.69
C -0.57 -1.03 -1.26
P -1.76 0.23 -1.83
C -1.07 -2.15 -0.72
Cl -0.31 -2.05 2.64
C 0.28 1.09 1.49
C 0.50 2.39 0.83
N -0.85 0.50 1.59
H 2.79 -1.05 -0.42
H 1.34 -1.69 0.56
H -1.42 0.26 -3.20
H -0.97 1.38 -1.56
H -0.43 -2.95 -0.38
H -2.14 -2.28 -0.60
H 1.11 0.54 1.91
H 1.16 2.24 -0.03
H -0.42 2.85 0.50
H 1.02 3.06 1.52
H -1.68 0.93 1.20
H -0.81 -0.55 2.05

Changing bonds at start, saddle and product (Å; atoms numbered as listed): C4–C8 1.57, 2.30, 3.57; C6–Cl7 1.80, 2.25, 3.45